Calculated relative energies of isomers, eV (gas phase, no zero-point energy; best shapes found)

isomer,energy
C=C(C)OC1CNCN1,0.00
C=NCC(N)OC(=C)C,0.43 ± 0.03
C=NC(CN)OC(=C)C,0.46 ± 0.03

isomer,energy
O=C[C@@]12CCO[C@@H]1OC2,0.00
CCOC(=O)C1=COC1,0.20 ± 0.02
CCOC1=C(C=O)CO1,0.63 ± 0.02
CCOC1OCC1=C=O,1.10 ± 0.02

isomer,energy
C[C@@H]1CN[C@@H]1C/C=C(/O)C=O,0.00
C[C@@H]1CN[C@@H]1/C=C/C(=O)CO,0.05 ± 0.03
C[C@@H]1CN[C@@H]1/C=C/C(O)=C\O,0.62 ± 0.03

isomer,energy
B=CC(=N)N,0.00
NC1[BH-]2C=[N+]21,0.10 ± 0.02
N=C[BH-]=C=[NH2+],0.22 ± 0.02
NC1=[BH-]C=[NH+]1,0.54 ± 0.02

isomer,energy
C=CC1(O)CC1,0.00
CCC1=CCO1,0.19 ± 0.01
C1CC2(CC2)O1,0.57 ± 0.01
OCCC1=CC1,1.10 ± 0.01
CC[C-]1CC=[O+]1,2.19 ± 0.01

isomer,energy
CC(N)C(C)(C)Cl,0.00
CC[C@@H](Cl)[C@@H](C)N,0.11 ± 0.02
C[C@@H](N)[C@@H](C)CCl,0.20 ± 0.02

isomer,energy
C#CC1=C(N)BOCC1=N,0.00
C#CC1=C(N)COBC1=N,0.27 ± 0.03
C=C=C1C(=N)BOC=C1N,0.53 ± 0.03
C=C=C1C(=N)BOCC1=N,0.60 ± 0.03
C=C=C=C(N)COBC#N,0.75 ± 0.03

isomer,energy
CC(/C=C\C=N)=C(\F)Br,0.00
CC1=C[C@@H](C=N)[C@]1(F)Br,0.10 ± 0.03
C[C@@]12C[C@@H](C1=N)[C@]2(F)Br,0.80 ± 0.03

isomer,energy
C[C@@H]1CC[C@@](F)(CBr)S1,0.00
C[C@@H]1CCC[C@@](F)(Br)S1,0.11 ± 0.03
CC(F)CCCC(=S)Br,0.70 ± 0.03
C/C=C/CCC(F)(S)Br,1.11 ± 0.03
CC(S)CC/C=C(/F)Br,1.15 ± 0.03

isomer,energy
C[C@@H]1CC[C@H](N(C)O)C1,0.00
C/C(CC(C)C)=[N+](/C)[O-],0.32 ± 0.03
C=C(CC(C)C)N(C)O,0.58 ± 0.03
CC(C)CC1(C)ON1C,0.70 ± 0.03
C=C([CH-]C(C)C)[NH+](C)O,2.85 ± 0.03